[R]C=C[N+](=O)[O-] with silane (addition): computed barriers against R (gas phase, no zero-point energy; relative to separate molecules; lowest routes found; ±2 kJ/mol)

R = ethynyl: C#C/C=C/[N+](=O)[O-].[SiH4] → C#CC([SiH3])/C=[N+](/[O-])O

| R | barrier (kJ/mol) | reaction energy (kJ/mol) |
|---|---|---|
| ethynyl | 171 | -69 |
| methylthio | 162 | -70 |
| dimethylphosphino | 179 | -76 |
| methoxy | 171 | -30 |
| dimethylamino | 158 | -18 |
| H | 174 | -85 |